Calculated reactions, lowest barriers found (gas phase, electronic energies; products apart; closed-shell steps only; ±0.6 kcal/mol)

reaction, barrier, reaction energy (kcal/mol)
NCNC(N)(C=O)C1=CN1N -> NCN[C@@](N)(C=O)[C@@]1(N)C=N1 | 34 | -53
NCNC(N)(C=O)C1=CN1N -> C=NC(N)(C=O)C1=CN1N.N | 53 | 13
NCNC(N)(C=O)C1=CN1N -> N.NC/N=C(\C=O)C1=CN1N | 58 | 14
NCNC(N)(C=O)C1=CN1N -> N=C(C=O)C1=CN1N.NCN | 58 | 13
NCNC(N)(C=O)C1=CN1N -> [NH-][N+]1=C(C(N)(C=O)NCN)C1 | 61 | -2
O[C@@H]1CC2=CCN[C@@H]2N1 -> NC1NCC=C1CC=O | 37 | 0
O[C@@H]1CC2=CCN[C@@H]2N1 -> C1=NC2NCC=C2C1.O | 54 | 13
O[C@@H]1CC2=CCN[C@@H]2N1 -> NC/C=C1\C=NC(O)C1 | 55 | 1
O[C@@H]1CC2=CCN[C@@H]2N1 -> NC(O)CC1=CCN=C1 | 61 | -7
O[C@@H]1CC2=CCN[C@@H]2N1 -> N=C(O)CC1=CCNC1 | 65 | -7
O[C@@H]1CC2=CCN[C@@H]2N1 -> C=C1CCNC1/N=C/O | 67 | 0
C=C=CO[C@@H]1[C@@H](N)[C@H]1NC -> C#CC.CN[C@H]1C(=O)[C@H]1N | 60 | 18
C=C=CO[C@@H]1[C@@H](N)[C@H]1NC -> C#CC[C@H](NC)[C@H](N)C=O | 61 | -27
CC(N)(CCN)OCBr -> C=C(N)CCN.OCBr | 68 | 18
CC(N)(CCN)OCBr -> C.N=C(CCN)OCBr | 101 | 11